Easiest reactions found, calculated (electronic energies, gas phase; products apart)

From CN(C)S/C(O)=C/Cl

| product | barrier (kcal/mol) | reaction energy (kcal/mol) |
|---|---|---|
| C=NC.OC(=S)CCl | 40.7 ± 0.6 | 1.0 ± 0.6 |
| CN(C)S.O=C=CCl | 48.8 ± 0.6 | 30.1 ± 0.6 |
| CN(C)SC(=O)CCl | 60.3 ± 0.6 | -12.9 ± 0.6 |

From C=C(C)O/C(=C\CC)N=O

| product | barrier (kcal/mol) | reaction energy (kcal/mol) |
|---|---|---|
| CCC=C=NOCC(C)=O | 43.8 ± 0.8 | -6.9 ± 0.7 |
| C=C=C.CCCC(=O)N=O | 61.9 ± 2.1 | 25.2 ± 2.1 |
| C#CC.CCCC(=O)N=O | 61.9 ± 2.1 | 23.8 ± 2.1 |